Calculated reactions, lowest barriers found (gas phase, no zero-point energy; products apart; closed-shell steps only; machine-learned potential, ±3 kJ/mol)

C/C(=[NH+]/F)O[B-](F)(F)F
1. CN=C=O.F.FB(F)F; activation energy 238 kJ/mol   reaction energy -121 kJ/mol
2. C.FB(F)F.O=C=NF; activation energy 351 kJ/mol   reaction energy 166 kJ/mol